Lowest calculated barriers found (gas phase, electronic energies; products apart; machine-learned potential)

reactant: Br[C@H]1[C@H]2C=C[C@@H]1O2
product: Br[C@H]1C=C[C@@H]2O[C@H]12
barrier: 123 ± 9 kJ/mol
reaction energy: -92 ± 2 kJ/mol


reactant: N[C@H](N=O)[Si@@]1(N)O[C@H]1O
product: N[C@H](N=O)[Si@@](N)(O)C=O
barrier: 70 ± 3 kJ/mol
reaction energy: -124 ± 3 kJ/mol

reactant: N[C@H](N=O)[Si@@]1(N)O[C@H]1O
product: N[C@H](N=O)[Si@](N)(O)C=O
barrier: 155 ± 3 kJ/mol
reaction energy: -121 ± 3 kJ/mol

reactant: N[C@H](N=O)[Si@@]1(N)O[C@H]1O
product: N=C[Si@@]1(N)O[C@H]1O.N=O
barrier: 188 ± 9 kJ/mol
reaction energy: 117 ± 3 kJ/mol

reactant: N[C@H](N=O)[Si@@]1(N)O[C@H]1O
product: NC(N=O)[Si](N)=O.[CH]O
barrier: 225 ± 3 kJ/mol
reaction energy: 265 ± 3 kJ/mol


reactant: CCC(=C=CN)C(C)C
product: CC/C(=C/C=N)C(C)C
barrier: 225 ± 3 kJ/mol
reaction energy: -65 ± 3 kJ/mol

reactant: CCC(=C=CN)C(C)C
product: C=C.CC(C)C#CCN
barrier: 253 ± 3 kJ/mol
reaction energy: 123 ± 3 kJ/mol

reactant: CCC(=C=CN)C(C)C
product: C=CC.CCC#CCN
barrier: 257 ± 3 kJ/mol
reaction energy: 116 ± 3 kJ/mol

reactant: CCC(=C=CN)C(C)C
product: CCC(/C=C/N)=C(C)C
barrier: 283 ± 3 kJ/mol
reaction energy: -64 ± 3 kJ/mol